Isomers by computed energy, kJ/mol (electronic energies, gas phase; best shapes found; ±3 kJ/mol)

| isomer | energy |
|---|---|
| C=C/C(C=S)=C(/C)NC | 0 |
| C/C=C(C=S)\C(C)=N\C | 6 |
| C=C[C@@]1(C=S)C[C@H]1NC | 78 |
| CN[C@@]1(C)C[C@@H]2SC=C21 | 155 |